Easiest computed reactions found for COCC1=CC1, by partner (gas phase, electronic energies; relative to the pair in contact; products in contact; from a machine-learned potential)

- hydroxide → CO[CH-]C1=CC1.O (barrier 3.8 ± 0.3 kcal/mol, reaction energy -6.0 ± 0.3 kcal/mol)
- methoxide → CO.CO[CH-]C1=CC1 (barrier 7.2 ± 0.3 kcal/mol, reaction energy 0.6 ± 0.3 kcal/mol)
- cyanomethanide → COCC1(CC#N)[CH-]C1 (barrier 9.0 ± 0.6 kcal/mol, reaction energy -20.3 ± 0.6 kcal/mol)
- fluoride → COC[C-]1CC1F (barrier 14.8 ± 0.5 kcal/mol, reaction energy 4.3 ± 0.5 kcal/mol)
- azide ion → COC[C@@]12C[C@@H]1N=N[N-]2 (barrier 18.4 ± 0.6 kcal/mol, reaction energy -31.0 ± 0.8 kcal/mol)
- bromide → [CH2-]/C(=C/Br)COC (barrier 33.1 ± 0.5 kcal/mol, reaction energy 15.4 ± 0.6 kcal/mol)